Computed reactions, easiest found (gas phase, no zero-point energy; products apart; closed-shell steps only; ±0.7 kcal/mol)

reaction, barrier, reaction energy (kcal/mol)
CCC(C)(C)/C(C)=C/C[SiH3] >> C=C.CC(C)=C(C)CC[SiH3]  61.6  +27.4
CCC(C)(C)/C(C)=C/C[SiH3] >> C=CC(=C)C(C)(C)CC.[SiH4]  62.6  +31.4